Calculated reactions, lowest barriers found (electronic energies, gas phase; products apart; from a machine-learned potential)

Start: CC1=C(C(=S)S)OCS1
* C=C1SCOC1=C(S)S, ΔE = 49 ± 3 kJ/mol   barrier 123 ± 3 kJ/mol
* C[C@@H]1SCO[C@@]12SC2=S, ΔE = 34 ± 3 kJ/mol   barrier 179 ± 3 kJ/mol
* CC(=S)C1=C(S)SCO1, ΔE = 10 ± 3 kJ/mol   barrier 212 ± 3 kJ/mol
* CC(=S)C(=C=S)OCS, ΔE = 120 ± 3 kJ/mol   barrier 258 ± 3 kJ/mol
* C=C1SCOC1=C=S.S, ΔE = 176 ± 3 kJ/mol   barrier 282 ± 3 kJ/mol

Start: CN(/C=C\F)C(C)(S)C=N
* C/[N+](=C\CF)C(C)([S-])C=N, ΔE = 45 ± 3 kJ/mol   barrier 172 ± 3 kJ/mol
* C/N=C\CF.CC(=S)C=N, ΔE = 47 ± 3 kJ/mol   barrier 180 ± 3 kJ/mol
* CC(=C=N)N(C)/C=C\F.S, ΔE = 116 ± 3 kJ/mol   barrier 202 ± 3 kJ/mol
* C/C(S)=C/N.CN=C=CF, ΔE = 110 ± 3 kJ/mol   barrier 258 ± 3 kJ/mol
* CN1C[C@@H](F)S[C@@]1(C)C=N, ΔE = -92 ± 3 kJ/mol   barrier 263 ± 9 kJ/mol
* C/N=C\CF.CC(S)=C=N, ΔE = 97 ± 3 kJ/mol   barrier 289 ± 3 kJ/mol

Start: CC=C=C(CO)C(F)=S
* C=O.CCC#CC(F)=S, ΔE = 107 ± 3 kJ/mol   barrier 214 ± 3 kJ/mol
* CC=C=C1COC1(F)S, ΔE = 70 ± 3 kJ/mol   barrier 223 ± 3 kJ/mol
* C=C(C#CC)C(F)=S.O, ΔE = 49 ± 3 kJ/mol   barrier 230 ± 3 kJ/mol
* OC/C(C1=CC1)=C(\F)S, ΔE = 130 ± 3 kJ/mol   barrier 258 ± 3 kJ/mol
* CC#CC(=C=S)CO.F, ΔE = 92 ± 3 kJ/mol   barrier 270 ± 3 kJ/mol
* C=C/C=C(/CO)C(F)=S, ΔE = -45 ± 3 kJ/mol   barrier 299 ± 3 kJ/mol
* CCC1=C(C(F)=S)CO1, ΔE = -26 ± 3 kJ/mol   barrier 341 ± 3 kJ/mol
* CC1=CC(C(F)=S)CO1, ΔE = -93 ± 3 kJ/mol   barrier 373 ± 3 kJ/mol
* C=O.CC=C=CC(F)=S, ΔE = 89 ± 3 kJ/mol   barrier 378 ± 3 kJ/mol

Start: NC1=C(O)CN=CC1
* C#N.C=C(N)C(=C)O, ΔE = 102 ± 2 kJ/mol   barrier 210 ± 2 kJ/mol
* NC1=CCN2CC12O, ΔE = 80 ± 2 kJ/mol   barrier 260 ± 2 kJ/mol
* [NH-]C1=C(O)C[NH+]=CC1, ΔE = 208 ± 9 kJ/mol   barrier 483 ± 9 kJ/mol